Computed activation energies (electronic energies, gas phase)

reaction, barrier (kcal/mol)
C=C(C)[C@@H]1N[C@@H](C)O1 >> C=C(C)C=O.CC=N  39.1 ± 0.6
C=C(C)[C@@H]1N[C@@H](C)O1 >> C=C(C)C=N.CC=O  39.2 ± 0.6
C=C(C)[C@@H]1N[C@@H](C)O1 >> CC(=N)OC=C(C)C  53.5 ± 2.1